Loss of ammonia, calculated (gas phase, no zero-point energy; products apart; closed-shell steps only; ±0.6 kcal/mol)

(barrier, reaction energy; kcal/mol)
- C[C@@]12C[C@@H]([C@H]1F)[C@@]2(N)O → C[C@]12C[C@H](C1=O)[C@H]2F.N: 38, +8
- C/C=C/[C@@H](CC)[C@@](N)(O)OC → C/C=C/C(CC)C(=O)OC.N: 41, -4
- CCC(N)(N)CCCl → CCC(=N)CCCl.N: 55, +11
- C=C(C)C(N)(N)CC → C=C(C)C(=N)CC.N: 56, +8
- C[C@@]1(N)NC[C@@]1(Cl)CCS → CC1=NCC1(Cl)CCS.N: 58, +13
- CCC(C#CC#N)CN → C=C(C#CC#N)CC.N: 58, +12
- CC([SiH3])OC(N)N → CC([SiH3])OC=N.N: 59, +8
- CC(N)N(C)CO → C=CN(C)CO.N: 72, +15
- CCC[SiH2]C(C)(N)CO → C=C(CO)[SiH2]CCC.N: 74, +13
- C/C=C(\CC)C(N)CC → C/C=C/C(=C/C)CC.N: 76, +9
- C[C@@H]1N[C@@]1(C)[C@@H](C)NN → CC(=N)[C@]1(C)N[C@H]1C.N: 77, -16
- COSC(=O)N(O)C(C)N → C=CN(O)C(=O)SOC.N: 79, +19